Reactions found by calculation (electronic energies, gas phase; products apart; closed-shell steps only)

reactant: c1c[cH:4]c([CH2:2][CH2:1][NH2:3])s1
product: C1=C[CH2:4]C(=[CH2:2])S1.[CH2:1]=[NH:3]
bonds: broken C1–C2, N3–H5; formed C4–H5
barrier: 254 ± 2 kJ/mol
reaction energy: +180 ± 2 kJ/mol

reactant: c1csc([CH2:2][CH2:1][NH2:3])c1
product: [NH3:3].c1csc([CH:2]=[CH2:1])c1
bonds: broken C1–N3, C2–H4; formed N3–H4
barrier: 271 ± 2 kJ/mol
reaction energy: +53 ± 2 kJ/mol

reactant: c1c[cH:4]sc1[CH2:2][CH2:1][NH2:3]
product: C1=C[CH2:4]SC1=[CH2:2].[CH2:1]=[NH:3]
bonds: broken C1–C2, N3–H5; formed C4–H5
barrier: 310 ± 2 kJ/mol
reaction energy: +163 ± 2 kJ/mol

reactant: NC[CH2:1]c1cc[cH:2]s1
product: NC/[CH:1]=C1/C=C[CH2:2]S1
bonds: broken C1–H3; formed C2–H3
barrier: 411 ± 2 kJ/mol
reaction energy: +65 ± 2 kJ/mol

reactant: c1csc([CH2:2][CH2:1][NH2:3])c1
product: [CH2:1]=[NH:3].c1csc([CH3:2])c1
bonds: broken C1–C2, N3–H4; formed C2–H4
barrier: 426 ± 2 kJ/mol
reaction energy: +94 ± 2 kJ/mol

reactant: c1c(CC[NH2:1])s[cH:3][cH:2]1
product: C1=C2CC[NH:1][CH:3](S2)[CH2:2]1
bonds: broken N1–H4; formed N1–C3, C2–H4
barrier: 439 ± 2 kJ/mol
reaction energy: +198 ± 2 kJ/mol

reactant: CP(C)[CH:1]([CH2:2]C#[C:4]C)[NH2:3]
product: CP(C)[CH:1]=[NH:3].C[CH:4]=C=[CH2:2]
bonds: broken C1–C2, N3–H5; formed C4–H5
barrier: 218 ± 3 kJ/mol
reaction energy: +99 ± 3 kJ/mol

reactant: CC#[C:5][CH2:2][CH:1]([NH2:3])[P:4](C)C
product: CC#[CH:5].C[P:4](C)[CH2:2][CH:1]=[NH:3]
bonds: broken C1–P4, C2–C5, N3–H6; formed C2–P4, C5–H6
barrier: 407 ± 3 kJ/mol
reaction energy: +83 ± 3 kJ/mol

reactant: CC#C[CH2:2][CH:1](P(C)C)[NH2:3]
product: CC#C[CH3:2].CP(C)[CH:1]=[NH:3]
bonds: broken C1–C2, N3–H4; formed C2–H4
barrier: 420 ± 3 kJ/mol
reaction energy: +82 ± 3 kJ/mol

reactant: NB1NCC[CH2:1]C1=[O:2]
product: NB1NCC[CH:1]=C1[OH:2]
bonds: broken C1–H3; formed O2–H3
barrier: 285 ± 2 kJ/mol
reaction energy: +24 ± 2 kJ/mol

reactant: NB1C(=O)C[CH2:3][CH2:2][NH:1]1
product: NB(C(=O)C[CH:3]=[CH2:2])[NH2:1]
bonds: broken N1–C2, C3–H4; formed N1–H4
barrier: 363 ± 2 kJ/mol
reaction energy: +56 ± 2 kJ/mol

reactant: NB1[NH:1]CCC[C:2]1=[O:3]
product: NB1[N:1]2CCC[C:2]12[OH:3]
bonds: broken N1–H4; formed N1–C2, O3–H4
barrier: 365 ± 2 kJ/mol
reaction energy: +180 ± 2 kJ/mol

reactant: N[B:1]1[NH:2]CCC[C:3]1=O
product: N/[B:1]=[N:2]/CCC[CH:3]=O
bonds: broken B1–C3, N2–H4; formed C3–H4
barrier: 384 ± 3 kJ/mol
reaction energy: +161 ± 2 kJ/mol

reactant: NB1NC[CH2:1]C[C:2]1=[O:3]
product: NB1NC[C@@H:1]2C[C@:2]12[OH:3]
bonds: broken C1–H4; formed C1–C2, O3–H4
barrier: 400 ± 9 kJ/mol
reaction energy: +94 ± 2 kJ/mol

reactant: NB1C(=O)C[CH2:3][CH2:2][NH:1]1
product: NB(C(=O)C[CH3:3])[N:1]=[CH2:2]
bonds: broken N1–H4, C2–C3; formed C3–H4
barrier: 477 ± 2 kJ/mol
reaction energy: +113 ± 2 kJ/mol

reactant: C=C(CC[SH:1])[C:2](NS)=[S:3]
product: C=C1CC[S:1][C:2]1(NS)[SH:3]
bonds: broken S1–H4; formed S1–C2, S3–H4
barrier: 148 ± 3 kJ/mol
reaction energy: +1 ± 3 kJ/mol

reactant: S=C(NS)C(=[CH2:1])[CH2:2][CH2:3][SH:4]
product: S=C(NS)C([CH3:1])=[CH2:2].[CH2:3]=[S:4]
bonds: broken C2–C3, S4–H5; formed C1–H5
barrier: 161 ± 3 kJ/mol
reaction energy: +111 ± 3 kJ/mol

reactant: SCCC(C(=[S:2])[NH:3][SH:4])=[CH2:1]
product: SCC/C(=C(\[SH:2])[N:3]=[S:4])[CH3:1]
bonds: broken N3–H5, S4–H6; formed C1–H5, S2–H6
barrier: 198 ± 3 kJ/mol
reaction energy: +65 ± 9 kJ/mol

reactant: CC(=[O:1])[C@:2]1(Cl)[C@@H](C)[C@@H:3]1[NH2:4]
product: C/C([OH:1])=[C:2](\Cl)C(C)[CH:3]=[NH:4]
bonds: broken C2–C3, N4–H5; formed O1–H5
barrier: 57 ± 3 kJ/mol
reaction energy: -2 ± 3 kJ/mol

reactant: C[C@H]1[C@H](N)[C@]1(Cl)C([CH3:1])=[O:2]
product: C[C@H]1[C@H](N)[C@]1(Cl)C(=[CH2:1])[OH:2]
bonds: broken C1–H3; formed O2–H3
barrier: 318 ± 3 kJ/mol
reaction energy: +51 ± 3 kJ/mol

reactant: CS(=O)([C@@H:1]1C[C@H]1c1cccs1)=[O:2]
product: CS(=O)(=[C:1]1CC1c1cccs1)[OH:2]
bonds: broken C1–H3; formed O2–H3
barrier: 286 ± 4 kJ/mol
reaction energy: +232 ± 4 kJ/mol

reactant: CS(=O)([C@@H:3]1[CH2:1][C@H:2]1c1cccs1)=[O:4]
product: CS(=O)(=[CH:3]/[CH:1]=[CH:2]/c1cccs1)[OH:4]
bonds: broken C1–H5, C2–C3; formed O4–H5
barrier: 287 ± 4 kJ/mol
reaction energy: +141 ± 4 kJ/mol

reactant: C[S:3](=O)([C@H:2]1[C@H](c2cccs2)[CH2:1]1)=[O:4]
product: C[S:3](=O)[OH:4].c1csc(C2[CH:1]=[CH:2]2)c1
bonds: broken C1–H5, C2–S3; formed O4–H5
barrier: 307 ± 4 kJ/mol
reaction energy: +237 ± 4 kJ/mol